Substituent effects on [R]c1cc(C)n[nH]1 ([1,5] hydrogen shift), computed (electronic energies, gas phase; lowest routes found; from a machine-learned potential, ±3 kJ/mol)

R = formyl: Cc1cc(C=O)[nH]n1 → Cc1cc(C=O)n[nH]1

| R | barrier (kJ/mol) | reaction energy (kJ/mol) |
|---|---|---|
| H | 209 | 1 |
| oxiranyl | 210 | 0 |
| carbamoyl | 211 | -4 |
| 2-oxopropyl | 211 | 1 |
| cyano | 214 | -4 |
| formyl | 218 | 0 |
| dihydroxyboryl | 229 | 11 |